Computed reactions and their energies (gas phase, electronic energies; products apart; closed-shell steps only; machine-learned potential, ±0.7 kcal/mol)

N[C@@H:1](F)[C@H:2]1[NH:3][O:4]1>>N[CH2:1]F.[C:2](=[NH:3])=[O:4]
broken C1–C2, C2–H5, N3–O4; formed C1–H5
reaction energy -53.2 kcal/mol

N[C@H](F)[C@@H:1]1[NH:2][O:3]1>>NC(F)[C:1]([NH2:2])=[O:3]
broken C1–H4, N2–O3; formed N2–H4
reaction energy -68.4 kcal/mol

N1O[C@H]1[C@@H:2]([NH2:1])[F:3]>>N1OC1[CH:2]=[NH:1].[FH:3]
broken N1–H4, C2–F3; formed F3–H4
reaction energy +16.2 kcal/mol

N[C@@H:1]([F:2])[C@H:3]1NO1>>N/[CH:1]=[C:3]1\NO1.[FH:2]
broken C1–F2, C3–H4; formed F2–H4
reaction energy +30.9 kcal/mol

N[C@@H:1]([F:2])[C@@H:3]1O[NH:4]1>>N[C@H:1]1[C@H:3]([F:2])O[NH:4]1
broken C1–F2, C3–N4; formed C1–N4, F2–C3
reaction energy +1.4 kcal/mol

N[C@@H:1](F)[C@H:2]1N[O:3]1>>N/[C:1](F)=[CH:2]\N[OH:3]
broken C1–H4, C2–O3; formed O3–H4
reaction energy -3.3 kcal/mol

C[C:3](N)([CH2:2]C(C#CNN)=[CH2:1])[OH:4]>>C[C:3](N)=[O:4].NNC#CC([CH3:1])=[CH2:2]
broken C2–C3, O4–H5; formed C1–H5
reaction energy -0.7 kcal/mol

C=C(C#CNN)C[C:1](C)([NH2:2])[OH:3]>>C=C(C#CNN)C[C:1](C)=[NH:2].[OH2:3]
broken C1–O3, N2–H4; formed O3–H4
reaction energy +12.2 kcal/mol

CC(N)(O)CC(C#C[NH:2]N)=[CH2:1]>>CC(N)(O)CC(=C=C=[N:2]N)[CH3:1]
broken N2–H3; formed C1–H3
reaction energy -4.5 kcal/mol

CC(N)(O)CC(C#C[NH:2][NH2:3])=[CH2:1]>>CC(N)(O)CC(=C=C=[NH:2])[CH2:1][NH2:3]
broken N2–N3; formed C1–N3
reaction energy -21.6 kcal/mol

CC(C)(C)[NH+:2]1[CH2:1][CH:3]1[N+:4](=O)[O-]>>CC(C)(C)/[NH+:2]=[CH:3]/[CH2:1][N+:4](=O)[O-]
broken C1–N2, C3–N4; formed C1–N4
reaction energy -21.0 kcal/mol

CC(C)(C)[NH+]1C[CH:1]1[N+](=O)[O-:2]>>CC(C)(C)[NH+]1C/[C:1]1=[N+](/[O-])[OH:2]
broken C1–H3; formed O2–H3
reaction energy +28.0 kcal/mol

CC(C)(C)[NH+]1[CH2:1][CH:2]1[N+](=O)[O-:3]>>CC(C)(C)[NH+]1[CH2:1][O:3][N+]([O-])=[CH:2]1
broken C1–C2; formed C1–O3
reaction energy +6.2 kcal/mol